Easiest calculated reactions found for COC(=O)CN=C=N, by partner (electronic energies, gas phase; relative to the pair in contact; products in contact; ±0.03 eV)

| partner | products | barrier (eV) | reaction energy (eV) |
|---|---|---|---|
| acetate | CC(=O)O.COC(=O)CN=C=[N-] | 0.11 | -0.07 |
| cyanomethanide | CC#N.CO/C([O-])=C/N=C=N | 0.13 | -0.82 |
| methaniminium | COC(=O)CN(C#[NH+])CN | 0.35 | +0.21 |
| cyanide | COC([O-])(C#N)CN=C=N | 0.40 | +0.07 |
| ammonium | COC(=O)CN=C=[NH2+].N | 0.47 | +0.39 |
| bromide | COC(=O)C/N=C(\[NH-])Br | 1.17 | +1.12 |